Computed reactions and their energies (gas phase, no zero-point energy; reactants and products apart; closed-shell steps only)

reactant: C[C@]12OC[C@H:3](N)[C@H:2]1[C@@H:1]2C
product: CC1([CH2:1]C)OC[C:3](N)=[CH:2]1
bonds: broken C1-C2, C3-H4; formed C1-H4
reaction energy: -16.7 ± 0.6 kcal/mol

reactant: C=C1CC[N:1](CC)C(=S)[CH2:2]1
product: C=C1CC[NH+:1](CC)C([S-])=[CH:2]1
bonds: broken C2-H3; formed N1-H3
reaction energy: 24.8 ± 0.7 kcal/mol

reactant: C=C1CC(=[S:4])[N:3](CC)[CH2:2][CH2:1]1
product: C=C(C/C(=[N:3]/CC)[SH:4])[CH:1]=[CH2:2]
bonds: broken C1-H5, C2-N3; formed S4-H5
reaction energy: 22.3 ± 0.7 kcal/mol

reactant: CCN1C[CH2:3][C:2](=[CH2:1])CC1=S
product: CCN1C[C@@H:3]2[CH2:1][C@@H:2]2CC1=S
bonds: broken C3-H4; formed C1-C3, C2-H4
reaction energy: 6.6 ± 0.7 kcal/mol

reactant: C=C1C[CH2:1][N:2](CC)[C:3](=S)C1
product: C=C(C/[CH:1]=[N:2]/CC)C[CH:3]=S
bonds: broken C1-H4, N2-C3; formed C3-H4
reaction energy: 31.4 ± 0.7 kcal/mol

reactant: C=C1CC[N:1]([CH2:2][CH3:3])C(=S)C1
product: C=C1CC[NH:1]C(=S)C1.[CH2:2]=[CH2:3]
bonds: broken N1-C2, C3-H4; formed N1-H4
reaction energy: 23.4 ± 0.7 kcal/mol

reactant: C(c1ncoc1[CH3:1])#[N:2]
product: C(=c1ncoc1=[CH2:1])=[NH:2]
bonds: broken C1-H3; formed N2-H3
reaction energy: 39.6 ± 0.6 kcal/mol

reactant: Cc1o[cH:1][n:2]c1C#N
product: Cc1o[c-:1][nH+:2]c1C#N
bonds: broken C1-H3; formed N2-H3
reaction energy: 30.8 ± 0.6 kcal/mol

reactant: N#C[c:3]1nco[c:2]1[CH3:1]
product: N#C[C@:3]12N=CO[C@H:2]1[CH2:1]2
bonds: broken C1-H4; formed C1-C3, C2-H4
reaction energy: 29.3 ± 0.6 kcal/mol

reactant: N#Cc1n[cH:2]oc1[CH3:1]
product: N#CC1=N[CH2:2]OC1=[CH2:1]
bonds: broken C1-H3; formed C2-H3
reaction energy: 21.5 ± 0.6 kcal/mol

reactant: BC/[CH:2]=[C:3](/C)F.CC(CO)N[SH:1]
product: BC[CH2:2][C@@:3](C)(F)[S:1]N[C@@H](C)CO
bonds: broken S1-H4; formed S1-C3, H4-C2
reaction energy: -22.9 ± 0.8 kcal/mol

reactant: BC/[CH:2]=[C:3](/C)F.C[CH:1](CO)NS
product: BC[CH2:2][C@@:3](C)(F)[C@:1](C)(CO)NS
bonds: broken C1-H4; formed C1-C3, H4-C2
reaction energy: -19.5 ± 0.9 kcal/mol

reactant: C[C@H]1OC[C:1]([NH2:2])([NH2:3])C(=O)[C@H]1C
product: C[C@H]1OC[C:1](=[NH:2])C(=O)[C@H]1C.[NH3:3]
bonds: broken C1-N3, N2-H4; formed N3-H4
reaction energy: 14.2 ± 0.8 kcal/mol

reactant: C[C@H]1OC[C:1](N)([NH2:2])[C:3](=O)[C@H:4]1C
product: CC(OC[C:1](N)=[NH:2])[CH2:4]C.[O+]#[C-:3]
bonds: broken C1-C3, N2-H5, C3-C4; formed C4-H5
reaction energy: 10.2 ± 0.8 kcal/mol

reactant: C[C@@H]1[C@H]([CH3:3])C(=O)C(N)(N)[CH2:2][O:1]1
product: C[C@H]([C@H]1C(=O)C(N)(N)[CH2:2][CH2:3]1)[OH:1]
bonds: broken O1-C2, C3-H4; formed O1-H4, C2-C3
reaction energy: -6.6 ± 0.8 kcal/mol

reactant: C[C@@H]1S[C@H](Cl)[N:1]2[O:2][C@H:3]12
product: C[C@@H]1S[C@H](Cl)[NH:1][C:3]1=[O:2]
bonds: broken N1-O2, C3-H4; formed N1-H4
reaction energy: -69.0 ± 0.6 kcal/mol

reactant: C[C@@H]1S[C@H:1](Cl)[N:2]2[O:3][C@H:4]12
product: CC(S[C:1](Cl)=[NH:2])[CH:4]=[O:3]
bonds: broken C1-H5, N2-O3, N2-C4; formed N2-H5
reaction energy: -43.5 ± 0.6 kcal/mol

reactant: C[C:1](CN)([OH:2])[PH2:3]
product: C[C:1](CN)=[PH:3].[OH2:2]
bonds: broken C1-O2, P3-H4; formed O2-H4
reaction energy: 12.8 ± 0.4 kcal/mol

reactant: C[C:1](P)([OH:2])[CH2:3]N
product: C/[C:1](P)=[CH:3]/N.[OH2:2]
bonds: broken C1-O2, C3-H4; formed O2-H4
reaction energy: 7.9 ± 0.4 kcal/mol

reactant: NC[C:2](P)([CH3:1])[OH:3]
product: NC[C:2](P)=[CH2:1].[OH2:3]
bonds: broken C1-H4, C2-O3; formed O3-H4
reaction energy: 16.3 ± 0.4 kcal/mol

reactant: C[C:1](CN)([OH:2])[PH2:3]
product: C[C:1](CN)=[O:2].[PH3:3]
bonds: broken C1-P3, O2-H4; formed P3-H4
reaction energy: 11.1 ± 0.4 kcal/mol

reactant: NC[C:2](O)([CH3:1])[PH2:3]
product: NC[CH:2](O)[CH2:1][PH2:3]
bonds: broken C1-H4, C2-P3; formed C1-P3, C2-H4
reaction energy: 0.5 ± 0.4 kcal/mol

reactant: C[C:1]1=C(Br)[O:2][CH2:3]C1
product: C[C:1]1(C(Br)=[O:2])C[CH2:3]1
bonds: broken O2-C3; formed C1-C3
reaction energy: -6.6 ± 0.5 kcal/mol

reactant: C[C:1]1=C(Br)O[CH2:2]C1
product: C[CH:1]1C[CH-:2][O+]=C1Br
bonds: broken C2-H3; formed C1-H3
reaction energy: 46.0 ± 2.1 kcal/mol

reactant: CC1=C(Br)[O:1]C[CH2:2]1
product: CC1=C(Br)[OH+:1]C[CH-:2]1
bonds: broken C2-H3; formed O1-H3
reaction energy: 68.1 ± 0.5 kcal/mol